Retro-[4+2] cycloaddition: 12 computed examples (gas phase, no zero-point energy; products apart; closed-shell steps only; from a machine-learned potential)

reaction energy, barrier in kJ/mol
C[C@H]1O[C@@H](NO)O[Si@@H](C)S1 → CC=O.C[SiH]([S-])O/C=[NH+]/O: 115 ± 3, 122 ± 3
CC1=C=C[C@H](F)[C@@](C)(F)O1 → CC#C/C=C/F.CC(=O)F: -50 ± 3, 128 ± 3
COC1=C(P)OC(C)CC1 → C=C(OC)C(=O)P.C=CC: 103 ± 3, 215 ± 3
C[C@]12N=C[C@H](CS1)O2 → C=S.Cc1ncco1: 74 ± 2, 108 ± 2
N[C@H]1C=CNO[C@H]1F → N=C/C=C\N.O=CF: -130 ± 2, 102 ± 2
[SiH3]OC1NOCNS1 → N=CO[SiH3].[O-]C[NH+]=S: 117 ± 9, 189 ± 3
CC1=C=C[C@H](F)[C@@](C)(F)O1 → C#CC(C)=O.C/C(F)=C\F: 56 ± 3, 182 ± 3
CC1=C(F)SNC(C)(N)O1 → CC(=N)N.CC(=O)C(F)=S: 8 ± 3, 51 ± 3
NC1CC2=C1SOCC2 → C=C1CC(N)C1=S.C=O: 58 ± 3, 151 ± 3
CCC1=C=C(C)CCC1 → C=C.C=C(C)C#CCC: 77 ± 2, 200 ± 2
CC(C)=C1C=CCCO1 → C=CC=C=C(C)C.C=O: 197 ± 2, 279 ± 2
CCC1=C=C(C)CCC1 → C=C.C=C(C#CC)CC: 76 ± 2, 199 ± 2